Calculated start, saddle point and product (electronic energies, gas phase; machine-learned potential, ±3 kJ/mol)

CC(C)(C=N)CCCO → C=CCC(C)(C)C=N.O (loss of water)

24
reactant, positions in Å
C 0.760 2.180 0.652
C 0.499 0.878 -0.111
C -0.677 1.069 -1.058
C 1.770 0.528 -0.854
N 1.958 0.374 -2.102
C 0.237 -0.239 0.916
C -0.080 -1.616 0.324
C -1.567 -1.933 0.285
O -2.149 -1.947 1.581
H 0.979 2.997 -0.036
H 1.605 2.070 1.332
H -0.116 2.449 1.241
H -1.577 1.301 -0.490
H -0.493 1.897 -1.745
H -0.875 0.176 -1.652
H 2.640 0.391 -0.207
H 1.089 0.524 -2.615
H -0.585 0.068 1.567
H 1.121 -0.306 1.555
H 0.410 -2.394 0.915
H 0.333 -1.706 -0.684
H -2.114 -1.170 -0.265
H -1.730 -2.888 -0.221
H -1.770 -2.682 2.067

24
transition state, 289 kJ/mol above the reactant
C 0.839 2.322 0.486
C 0.504 0.987 -0.185
C -0.696 1.159 -1.105
C 1.735 0.531 -0.933
N 1.872 0.252 -2.166
C 0.217 -0.053 0.921
C -0.114 -1.442 0.434
C -1.459 -1.819 0.202
O -1.600 -2.811 1.774
H 1.052 3.092 -0.257
H 1.708 2.224 1.135
H -0.001 2.657 1.096
H -1.559 1.492 -0.528
H -0.499 1.909 -1.871
H -0.962 0.225 -1.600
H 2.624 0.427 -0.306
H 0.989 0.379 -2.659
H -0.607 0.326 1.534
H 1.091 -0.088 1.576
H -0.476 -2.312 1.488
H 0.629 -1.931 -0.186
H -2.272 -1.147 0.441
H -1.701 -2.596 -0.509
H -1.643 -3.762 1.612

24
product, 25 kJ/mol relative to the reactant
C 0.737 2.192 0.582
C 0.407 0.989 -0.306
C -0.614 1.388 -1.361
C 1.703 0.505 -0.917
N 2.010 0.363 -2.142
C -0.144 -0.138 0.591
C -0.510 -1.381 -0.158
C -1.721 -1.940 -0.143
O -0.310 -2.495 2.928
H 1.133 3.016 -0.012
H 1.478 1.928 1.337
H -0.160 2.537 1.095
H -1.530 1.726 -0.875
H -0.242 2.205 -1.979
H -0.875 0.551 -2.009
H 2.470 0.240 -0.184
H 1.227 0.634 -2.739
H -1.017 0.237 1.131
H 0.611 -0.381 1.345
H -0.595 -2.570 2.012
H 0.274 -1.842 -0.750
H -2.531 -1.504 0.429
H -1.935 -2.839 -0.704
H -0.195 -3.399 3.222

Changing bonds at start, saddle and product (Å; atoms numbered as listed): C7–H20 1.09, 1.41, 2.48; C8–O9 1.42, 1.86, 3.42; O9–H20 2.68, 1.26, 0.96